Lowest calculated barriers found (electronic energies, gas phase; relative to separate molecules; products apart, ions in contact; closed-shell steps only)

**CN[C@](N)(Cl)[C@@H]1C=CC1**

| product | barrier (kcal/mol) | reaction energy (kcal/mol) | kind |
|---|---|---|---|
| C=C/C=C/C(N)(Cl)NC | 37.3 ± 0.6 | -8.6 ± 0.6 | ring opening |
| CN[C@@]1(N)C=CC[C@@H]1Cl | 42.6 ± 0.6 | -19.0 ± 0.6 |  |
| CNC(=N)C1C=CC1.Cl | 51.6 ± 0.6 | 7.9 ± 0.6 | loss of hydrogen chloride |
| C1=CCC1.CNC(=N)Cl | 60.6 ± 0.6 | 13.9 ± 0.6 |  |
| CN1[C@@H]2CC[C@@H]2[C@@]1(N)Cl | 70.4 ± 2.1 | 3.3 ± 0.6 |  |

**CC(C=O)C(=O)F**

| product | barrier (kcal/mol) | reaction energy (kcal/mol) | kind |
|---|---|---|---|
| C/C=C(/F)OC=O | 57.3 ± 0.6 | 17.0 ± 0.5 | [1,3] shift of a group |
| CC(=C=O)C=O.F | 57.8 ± 0.5 | 22.0 ± 0.5 | loss of hydrogen fluoride |
| C/C(=C/O)C(=O)F | 62.8 ± 0.6 | -4.5 ± 0.5 | [1,3] hydrogen shift |
| C/C(=C\O)C(=O)F | 64.9 ± 0.5 | -0.1 ± 0.5 | [1,3] hydrogen shift |
| C/C(C=O)=C(/O)F | 68.2 ± 0.5 | 6.3 ± 0.5 | [1,3] hydrogen shift |
| CC=C=O.O=CF | 75.9 ± 0.5 | 27.7 ± 0.5 |  |
| C=CC=O.O=CF | 101.5 ± 0.5 | 27.1 ± 0.5 |  |

**O=C(Cl)C(=S)C1NO1**

| product | barrier (kcal/mol) | reaction energy (kcal/mol) | kind |
|---|---|---|---|
| O=C1S[C@]1(Cl)[C@@H]1NO1 | 28.3 ± 0.6 | 7.3 ± 0.6 |  |
| O=CC1(C(=O)Cl)NS1 | 43.4 ± 2.1 | -38.9 ± 0.6 |  |

**CSCO[SiH3].O=C(O)Br**

| product | barrier (kcal/mol) | reaction energy (kcal/mol) | kind |
|---|---|---|---|
| C[S+](CO[SiH3])C(=O)O.[Br-] | 16.7 ± 0.6 | 14.8 ± 0.7 | substitution at carbon |
| CSCO[SiH2]OC(O)Br | 28.4 ± 0.6 | -39.1 ± 0.6 | addition |
| CSCO[SiH2]OC(=O)Br.[H][H] | 40.0 ± 0.6 | -23.1 ± 0.6 |  |

**CO[C@]12CC[C@](C)(C1)N2O**

| product | barrier (kcal/mol) | reaction energy (kcal/mol) | kind |
|---|---|---|---|
| COC12CCC(C)(C1)[NH+]2[O-] | 52.3 ± 0.7 | 15.1 ± 0.7 | [1,2] hydrogen shift |
| COC1=CCC(C)(NO)C1 | 60.5 ± 2.1 | -5.4 ± 0.7 |  |
| CO[C@@]12CC[C@@](C)(O)N1C2 | 62.2 ± 0.7 | -28.5 ± 0.7 |  |
| COC1=CC(C)(NO)CC1 | 62.4 ± 0.8 | -4.9 ± 0.7 |  |
| C=C(C)CC/C(=N/O)OC | 70.6 ± 0.8 | 0.4 ± 0.7 |  |
| C=C1CCC(NO)(OC)C1 | 74.9 ± 0.7 | -0.9 ± 0.7 |  |

**CON(S)CS**

| product | barrier (kcal/mol) | reaction energy (kcal/mol) | kind |
|---|---|---|---|
| CO.S=NCS | 38.9 ± 0.4 | 0.1 ± 2.0 | loss of methanol |
| CO[NH+]([S-])CS | 40.9 ± 0.4 | 11.1 ± 0.5 |  |
| CO[NH+](S)C[S-] | 41.1 ± 0.4 | 38.9 ± 0.4 | [1,3] hydrogen shift |
| COCN(S)S | 62.6 ± 0.7 | -19.2 ± 0.4 |  |

**O=C1ONC(CO)O1**

| product | barrier (kcal/mol) | reaction energy (kcal/mol) | kind |
|---|---|---|---|
| O=C1OCC(NO)O1 | 52.0 ± 0.6 | -2.7 ± 0.6 |  |
| O[C@]12OC[C@H](NO1)O2 | 62.5 ± 0.6 | 16.6 ± 0.6 |  |
| O=CONC(=O)CO | 78.7 ± 0.6 | 2.8 ± 0.6 |  |

**C/N=C/OCCC(C)O**

| product | barrier (kcal/mol) | reaction energy (kcal/mol) | kind |
|---|---|---|---|
| CNCOCCC(C)=O | 42.1 ± 0.6 | 7.4 ± 0.6 |  |
| C=CCCO/C=N/C.O | 75.5 ± 0.6 | 19.6 ± 0.6 | loss of water |
| C/C=C/CO/C=N/C.O | 75.5 ± 0.6 | 18.2 ± 0.6 | loss of water |
| C.C/N=C/OCCC=O | 94.6 ± 0.7 | 16.6 ± 0.6 | loss of methane |
| CC=O.CCO/C=N/C | 95.6 ± 0.6 | 17.4 ± 0.6 | loss of acetaldehyde |